Hydrogen shift, calculated (gas phase, no zero-point energy; closed-shell steps only; from a machine-learned potential)

reaction energy in kJ/mol
CC1OCC(=O)C(=S)N1C → C[C@@H]1[O+]=CC(=O)[C@H]([S-])N1C: 225 ± 9
CC(C)C=C=CCc1ccc(N)cc1 → CC(C)C=C=CCC1=CCC(=N)C=C1: 112 ± 4
BrP1CCNC1 → BrP1[CH-]C[NH2+]C1: 169 ± 2
N#CC(=O)SC1=NOCC1 → N#CC(=O)SC1=CC[OH+][N-]1: 223 ± 3
COC1=NN=C(F)CN1 → COC1=[NH+][CH-]C(F)=NN1: 162 ± 3
CCOC1CNC=C1C → CCO[C@@H]1C=[NH+][CH-][C@@H]1C: 137 ± 3